Computed reactions and their energies (electronic energies, gas phase; products apart; closed-shell steps only)

product, reaction energy (kcal/mol)

C=CC(OC(=O)CC#N)C1CC1
N#CCC(=O)OC/C=C/C1CC1	-0.7 ± 0.8
C=CC=C1CC1.N#CCC(=O)O	22.8 ± 0.8
C=C/C=C/CCOC(=O)CC#N	-9.4 ± 0.8
C[C@@H]1N=C=CC(=O)O[C@H]1C1CC1	25.5 ± 0.8
C/C=C/OC(=O)CC#N.C1=CC1	52.0 ± 0.8
N#CCC(=O)O[C@@H]1[C@@H]2CCC[C@@H]21	-15.4 ± 0.8

C=CC(OC(C)=O)c1ccc(F)cc1
C=C/C=C1\C=CC(F)=CC1OC(C)=O	24.9 ± 1.0
CC1(O)CC=C(c2ccc(F)cc2)O1	-2.1 ± 1.0

C=CCOC(=O)CCCl
CC1CO/C(=C\CCl)O1	10.2 ± 0.6
C=CCOC(=O)C=C.Cl	18.1 ± 0.6
O=C(CCCl)OC1CC1	7.0 ± 0.6
C=C=C.O=C(O)CCCl	24.9 ± 0.6
ClCC=C1OCCCO1	15.9 ± 0.6
O=CCCC(=O)CCCl	-3.7 ± 0.6

C=CC(C#N)OC(=O)CCO
N#C/C=C/COC(=O)CCO	-5.7 ± 0.8
C=CC(O)C#N.O=C1CCO1	23.6 ± 0.8
N#CC1=CCC(O)(CCO)O1	1.1 ± 0.8
C=C=CC#N.O=C(O)CCO	20.5 ± 0.8
C=CC1O/C(=C/CO)OC1=N	20.0 ± 0.8
C#C.N=C=COC(=O)CCO	70.5 ± 0.8
C=CC(C#N)OC(C)=O.C=O	19.7 ± 0.8

C#CCC(=O)OC(C=C)CF
C#CCC(=O)OC/C=C/CF	0.5 ± 0.8
C#CCC(=O)OC/C=C\CF	1.4 ± 0.8
C#CCC(=O)O.C=C/C=C\F	10.8 ± 0.8
C[C@@H]1C=C=CC(=O)O[C@@H]1CF	-2.7 ± 0.8
C=CC1(CF)OC(=O)CC1=C	-32.2 ± 0.8
C#CCC(=O)OC(=C)C=C.F	9.6 ± 0.8
C#C/C=C(\O)OC(C=C)CF	18.2 ± 0.8
C=CC(CF)Oc1ccco1	-11.0 ± 0.8
C#C[C@@H]1C(=O)O[C@@H](CF)[C@H]1C	-19.9 ± 0.8

C=CC(OC(C)=O)c1ccncc1
CC(=O)OC/C=C/c1ccncc1	-3.0 ± 0.9
C=C=Cc1ccncc1.CC(=O)O	21.6 ± 0.9
C=C[C@@H]1OC(=C)O[C@@H]2C=NC=C[C@@H]12	52.5 ± 0.9

C=CC(COC)OC(=O)CN(C)C
COC/C=C/COC(=O)CN(C)C	1.7 ± 0.9
C=C/C=C\OC.CN(C)CC(=O)O	6.7 ± 0.9
C=CC(COC)OC(=C)O.C=NC	40.4 ± 0.9

C=CC(OC(=O)CC)C(C)C
CCC(=O)OC/C=C/C(C)C	0.5 ± 0.4
C=CC(O)C(C)C.CC=C=O	40.9 ± 0.4
CC(C)[C@@H]1OC(=O)[C@@H](C)[C@@H]1C	-18.9 ± 0.5